Loss of methylamine: 7 computed examples (gas phase, no zero-point energy; closed-shell steps only; from a machine-learned potential, ±3 kJ/mol)

barrier in kJ/mol
CNC(O)CSCN>>CN.NCSCC=O  173
CNC(C)P(C)[SiH2]C>>C=CP(C)[SiH2]C.CN  281
C=CCCC(C)(C)NC>>C=CCC=C(C)C.CN  306
CN[C@H](O)[C@H](OC)C(N)N>>CN.COC(C=O)C(N)N  179
CNC(O)(OC)ON>>CN.COC(=O)ON  168
C=C(CCN)C(=N)CN>>C=C(C#N)CCN.CN  446
CN[C@H](N)[C@@H](C)CCOC>>CN.COCCC(C)C=N  228